Calculated reaction energies (electronic energies, gas phase; reactants and products apart; closed-shell steps only; machine-learned potential, ±0.8 kcal/mol)

Reactions of C=CO.[O+]#CC=C1C=CC(=[N+]([O-])[O-])C=C1
1. O=C=Cc1ccc(N2OCC(O)O2)cc1; ΔE -7.9 kcal/mol

Reactions of COC(N)N(C=O)CCNN
1. CO.N=CN(C=O)CCNN; ΔE 11.3 kcal/mol
2. C=O.CO/C(N)=N\CCNN; ΔE 28.4 kcal/mol
3. C=CNN.COC(N)/N=C\O; ΔE 23.1 kcal/mol
4. CCNN.COC(N)N=C=O; ΔE 8.5 kcal/mol